Lowest calculated barriers found (electronic energies, gas phase; reactants and products apart; closed-shell steps only)

C=C1PC1O.CNSC(=O)O

| product | reaction energy (kcal/mol) | barrier (kcal/mol) |
|---|---|---|
| CNSC(=O)O[C@@]1(C)P[C@@H]1O | -25.1 ± 0.8 | 29.8 ± 0.8 |

C#COC(C)P.C/C=C1/CB1C

| product | reaction energy (kcal/mol) | barrier (kcal/mol) |
|---|---|---|
| C=C(O[C@@H](C)P)[C@@H](C)C1=CB1C | -69.0 ± 0.8 | 25.5 ± 0.9 |
| CB1C=C1[C@@H](C)/C=C/O[C@H](C)P | -66.0 ± 0.8 | 27.4 ± 0.9 |

C=C1SC=C1N.O=C=C=CCBr

| product | reaction energy (kcal/mol) | barrier (kcal/mol) |
|---|---|---|
| C=C1SC(C(=O)/C=C\CBr)C1=N | -51.1 ± 0.8 | 10.1 ± 0.8 |
| NC1=C2CC(=C=O)[C@@H](CBr)[C@H]1S2 | -19.2 ± 0.8 | 16.3 ± 0.9 |
| NC1=C2C[C@@H](CBr)C(=C=O)[C@H]1S2 | -15.8 ± 0.9 | 19.7 ± 0.8 |
| NC1=CSC1CC(=O)C#CCBr | -30.7 ± 0.9 | 22.5 ± 0.8 |
| CC1(C(=O)C#CCBr)SC=C1N | -31.9 ± 0.9 | 28.0 ± 0.8 |

C/C(=C\Br)NC[SiH3]

| product | reaction energy (kcal/mol) | barrier (kcal/mol) |
|---|---|---|
| C=[SiH2].CC(=N)CBr | +29.8 ± 0.5 | 60.6 ± 0.5 |

NN1CCC=C1Cl

| product | reaction energy (kcal/mol) | barrier (kcal/mol) |
|---|---|---|
| N=[N+]1CCC[C-]1Cl | +7.0 ± 0.5 | 70.2 ± 0.5 |
| C=C/C(Cl)=N\CN | -10.7 ± 0.5 | 91.6 ± 2.1 |

C[SiH2]/C(C)=C\CO

| product | reaction energy (kcal/mol) | barrier (kcal/mol) |
|---|---|---|
| C.CC1=CCO[SiH2]1 | -20.3 ± 0.5 | 46.2 ± 0.5 |
| C=C[C@@H](C)[Si@H](C)O | -43.8 ± 0.5 | 65.6 ± 0.6 |
| C[SiH2][C@@H](C)[C@H]1CO1 | +10.8 ± 0.5 | 69.1 ± 0.5 |
| C=C/C(C)=[SiH]\C.O | +25.4 ± 0.5 | 76.8 ± 0.5 |
| C=C=C(C)[SiH2]C.O | +18.2 ± 0.5 | 79.0 ± 0.5 |

C=C1CC1(C)C.CC(Br)/C=C/O

| product | reaction energy (kcal/mol) | barrier (kcal/mol) |
|---|---|---|
| C/C(Br)=C/[C@@H](O)[C@@]1(C)CC1(C)C | -32.2 ± 0.8 | 41.9 ± 0.8 |
| C[C@@H](Br)C[C@@H](O)CC1=CC1(C)C | -10.3 ± 0.8 | 47.9 ± 0.9 |

C=CC1=CN1.O=C1[C@@H](Cl)[C@H]1F

| product | reaction energy (kcal/mol) | barrier (kcal/mol) |
|---|---|---|
| C=CC1=N[C@H]1[C@]1(O)[C@H](F)[C@@H]1Cl | -70.6 ± 0.8 | -2.1 ± 0.8 |
| C=C[C@@]1([C@]2(O)[C@H](F)[C@@H]2Cl)C=N1 | -64.7 ± 0.8 | 2.7 ± 0.8 |
| C=CC12[CH-][NH+]1C(Cl)C(F)C2=O | -57.0 ± 0.8 | 18.2 ± 0.8 |